Calculated reaction energies (gas phase, no zero-point energy; products apart; closed-shell steps only; machine-learned potential, ±2 kJ/mol)

CS(=O)(=O)/C=N/O

| product | reaction energy (kJ/mol) |
|---|---|
| CS(=O)(O)=C=NO | 209 |
| CS(=O)(=O)C#N.O | -86 |
| C=S(=O)(O)/C=N/O | 190 |
| CS(=O)([O-])=C[NH+]=O | 33 |